Lowest calculated barriers found (gas phase, electronic energies; products apart; closed-shell steps only; from a machine-learned potential, ±0.5 kcal/mol)

{"reactant": "CP(C)(=O)CCC#N", "reactions_kcal_mol": [{"product": "C[P+](C)(O)C[CH-]C#N", "barrier": 54, "reaction_energy": 49, "type": "[1,4] hydrogen shift"}, {"product": "CP(C)(O)=CCC#N", "barrier": 56, "reaction_energy": 35, "type": "[1,3] hydrogen shift"}, {"product": "C=P(C)(O)CCC#N", "barrier": 58, "reaction_energy": 37, "type": "[1,3] hydrogen shift"}, {"product": "C=P1(C)CCC(=N)O1", "barrier": 84, "reaction_energy": 36}, {"product": "CP(C)(=O)CC=C=N", "barrier": 94, "reaction_energy": 26}, {"product": "C=C=NP1(C)(C)CO1", "barrier": 97, "reaction_energy": 71}]}

{"reactant": "CP(C)(=O)CC(N)=O", "reactions_kcal_mol": [{"product": "CP1(C)(O)CC(=O)N1", "barrier": 36, "reaction_energy": 32}, {"product": "CP(C)(=O)CC(=N)O", "barrier": 49, "reaction_energy": 15}, {"product": "CP(C)(=O)/C=C(/N)O", "barrier": 53, "reaction_energy": 12, "type": "[1,3] hydrogen shift"}, {"product": "C=P(C)(C)O.N=C=O", "barrier": 55, "reaction_energy": 55, "type": "loss of isocyanic acid"}, {"product": "CP(C)(O)=CC(N)=O", "barrier": 56, "reaction_energy": 30, "type": "[1,3] hydrogen shift"}, {"product": "CP(C)(=O)/C=C(\\N)O", "barrier": 58, "reaction_energy": 17, "type": "[1,3] hydrogen shift"}, {"product": "C=P(C)(O)CC(N)=O", "barrier": 59, "reaction_energy": 39, "type": "[1,3] hydrogen shift"}, {"product": "C=P1(C)CC(N)(O)O1", "barrier": 73, "reaction_energy": 64}]}

{"reactant": "CP(C)(=O)CO", "reactions_kcal_mol": [{"product": "CP1(C)(O)CO1", "barrier": 35, "reaction_energy": 29}, {"product": "C=P(C)(O)CO", "barrier": 58, "reaction_energy": 36, "type": "[1,3] hydrogen shift"}, {"product": "CP(C)(O)=CO", "barrier": 61, "reaction_energy": 43, "type": "[1,3] hydrogen shift"}, {"product": "C.C=O.CP=O", "barrier": 77, "reaction_energy": 55}, {"product": "CCP(C)(=O)O", "barrier": 85, "reaction_energy": -31}]}

{"reactant": "CP(C)(=O)CCC(=O)O", "reactions_kcal_mol": [{"product": "CP1(C)(O)CCC(=O)O1", "barrier": 19, "reaction_energy": 14}, {"product": "CP1(C)(O)CC=C(O)O1", "barrier": 42, "reaction_energy": 33}, {"product": "C=P1(C)CCC(O)(O)O1", "barrier": 55, "reaction_energy": 47}, {"product": "C=P(C)(O)CCC(=O)O", "barrier": 59, "reaction_energy": 39, "type": "[1,3] hydrogen shift"}, {"product": "CP(C)(O)=CCC(=O)O", "barrier": 62, "reaction_energy": 34, "type": "[1,3] hydrogen shift"}]}

{"reactant": "CCCP(C)(C)=O", "reactions_kcal_mol": [{"product": "C=P(C)(O)CCC", "barrier": 57, "reaction_energy": 36, "type": "[1,3] hydrogen shift"}, {"product": "CCC=P(C)(C)O", "barrier": 59, "reaction_energy": 39, "type": "[1,3] hydrogen shift"}, {"product": "CP1(C)(O)CCC1", "barrier": 67, "reaction_energy": 46}, {"product": "CC1CP1(C)(C)O", "barrier": 70, "reaction_energy": 62}, {"product": "C=C.C=P(C)(C)O", "barrier": 81, "reaction_energy": 61, "type": "loss of ethylene"}, {"product": "C=P(C)(C)OCC", "barrier": 95, "reaction_energy": 45, "type": "[1,3] shift of a group"}, {"product": "C.CC/C=[P+](\\C)[O-]", "barrier": 100, "reaction_energy": 43, "type": "loss of methane"}]}

{"reactant": "CP(C)(=O)CCN", "reactions_kcal_mol": [{"product": "CP1(C)(O)CCN1", "barrier": 46, "reaction_energy": 33}, {"product": "CP(C)([O-])=CC[NH3+]", "barrier": 53, "reaction_energy": 39, "type": "[1,3] hydrogen shift"}, {"product": "C=N.C=P(C)(C)O", "barrier": 57, "reaction_energy": 58}, {"product": "C=P(C)(O)CCN", "barrier": 59, "reaction_energy": 36, "type": "[1,3] hydrogen shift"}, {"product": "CP(C)(O)=CCN", "barrier": 62, "reaction_energy": 36, "type": "[1,3] hydrogen shift"}, {"product": "C=CP(C)(C)=O.N", "barrier": 63, "reaction_energy": 17, "type": "loss of ammonia"}, {"product": "CP1(C)(O)CC1N", "barrier": 71, "reaction_energy": 60}, {"product": "C=N.CP(C)(C)=O", "barrier": 104, "reaction_energy": 22}]}